[1,2] shift of a group, calculated barrier (electronic energies, gas phase; closed-shell steps only; from a machine-learned potential)

(barrier; kJ/mol)
O=[N+]([O-])[C@H]1CC[C@H](CF)CC1 → O=NO[C@H]1CC[C@H](CF)CC1: 267 ± 3
COB(C)C1NNS1 → CO[B-]1(C)C=[NH+]NS1: 81 ± 2
C#CCC(=C)C#N → [C-]#[N+]C(=C)CC#C: 244 ± 2
CC#C[C@H]1CC[C@@H]([N+](=O)[O-])CC1 → CC#C[C@H]1CC[C@@H](ON=O)CC1: 286 ± 4
CNCO/N=C(/Br)NO → CNCN([O-])/C(Br)=[NH+]\O: 183 ± 3
O=[N+]([O-])C1CCCCC1 → O=NOC1CCCCC1: 257 ± 3
CC[C@@H]1CC[C@](C)(N)[Si@@H]1C → CC[C@@H]1CC[C-](C)[NH2+][Si@@H]1C: 329 ± 9
O=[N+]([O-])[C@H]1CC[C@@H](C(F)F)CC1 → O=NO[C@H]1CC[C@@H](C(F)F)CC1: 287 ± 4
C#C[C@H]1CC[C@@H]([N+](=O)[O-])CC1 → C#C[C@H]1CC[C@@H](ON=O)CC1: 255 ± 3
CC(=O)C(Br)N=O → CC(=O)/[N+]([O-])=C\Br: 168 ± 2
O=C1B[C@@H]2C[C@@]12F → [O+]#C[BH-]1C2CC12F: 25 ± 2
O=[N+]([O-])[C@H]1CC[C@@H](CF)CC1 → O=NO[C@H]1CC[C@@H](CF)CC1: 252 ± 3